Calculated reactions (gas phase, electronic energies; relative to separate molecules; closed-shell steps only; machine-learned potential)

C/C=C(C)/C(=N/C=[NH:2])[CH2:1]CF → C/C=C(C)/C(/N=C\[NH2:2])=[CH:1]/CF ([1,5] hydrogen shift): broken C1–H3; formed N2–H3; activation energy 127 ± 3 kJ/mol

C/C=C(C)/[C:1](C[CH2:2]F)=N/C=[NH:3] → C/C=C(\C)[C@@:1]1(/N=C\[NH2:3])C[C@H:2]1F (rearrangement): broken C2–H4; formed C1–C2, N3–H4; activation energy 239 ± 3 kJ/mol

C/C=C(C)/[C:1](=N/C=[NH:3])[CH2:2]CF → C/C=C(\C)[C@@H:1]1N=C[NH:3][C@@H:2]1CF (rearrangement): broken C2–H4; formed C1–H4, C2–N3; activation energy 304 ± 3 kJ/mol

---

C=C/C(=C(\C)[NH2:1])[N:2](C)[OH:3] → C=C/C(C(C)=[NH:1])=[N:2]\C.[OH2:3] (loss of water): broken N1–H4, N2–O3; formed O3–H4; activation energy 91 ± 3 kJ/mol

C=C/C(=C(\C)[NH2:1])[N:2](C)[OH:3] → C=C/C(C(C)=[NH:1])=[N:2]/C.[OH2:3] (loss of water): broken N1–H4, N2–O3; formed O3–H4; activation energy 109 ± 3 kJ/mol

CN(O)/[C:3](=C(\N)[CH3:4])[CH:2]=[CH2:1] → CN(O)[C:3]1(C(N)=[CH2:4])[CH2:1][CH2:2]1 (rearrangement): broken C4–H5; formed C1–C3, C2–H5; activation energy 304 ± 9 kJ/mol

---

C[NH:4][CH2:3][CH2:2]N=[CH2:1] → C[N:4]=[CH2:3].N([CH3:1])=[CH2:2] (fragmentation): broken C2–C3, N4–H5; formed C1–H5; activation energy 212 ± 2 kJ/mol

C[NH:3]CC[N:2]=[CH2:1] → C[N:3]1CC[NH:2][CH2:1]1 (rearrangement): broken N3–H4; formed C1–N3, N2–H4; activation energy 218 ± 2 kJ/mol

C=[N:1][CH2:2]CNC → C=[NH+:1][CH-:2]CNC ([1,2] hydrogen shift): broken C2–H3; formed N1–H3; activation energy 312 ± 2 kJ/mol

C=NC[CH2:1][NH:2][CH3:3] → C=NC[CH:1]=[NH:2].[CH4:3] (loss of methane): broken C1–H4, N2–C3; formed C3–H4; activation energy 375 ± 9 kJ/mol

---

CCS[SH:2].[SiH3]CC=[S:1] → CCS[S:2][SH+:1][CH-]C[SiH3] (addition): broken S2–H3; formed S1–S2, S1–H3; activation energy 120 ± 9 kJ/mol

C[CH2:3]SS.[SiH3]C[CH:1]=[S:2] → C[C@@H:3](SS)[C@H:1](C[SiH3])[SH:2] (addition): broken C3–H4; formed C1–C3, S2–H4; activation energy 232 ± 2 kJ/mol

---

OCC([O:3][NH:2][CH3:1])=[O:4] → OCC(=[O:3])[OH:4].[CH2:1]=[NH:2] (fragmentation): broken C1–H5, N2–O3; formed O4–H5; activation energy 180 ± 2 kJ/mol

CN[O:1][C:2](=O)[CH2:3][OH:4] → CN[OH:1].[CH2:3]=[O:4].[O+]#[C-:2] (fragmentation): broken O1–C2, C2–C3, O4–H5; formed O1–H5; activation energy 254 ± 2 kJ/mol

CNO[C:1](=[O:2])[CH2:3][OH:4] → CNO[CH:1]([OH:2])[CH:3]=[O:4] (rearrangement): broken C3–H5, O4–H6; formed C1–H5, O2–H6; activation energy 267 ± 2 kJ/mol

CNOC(=[O:1])[CH2:2]O → CNO/C([OH:1])=[CH:2]\O ([1,3] hydrogen shift): broken C2–H3; formed O1–H3; activation energy 324 ± 2 kJ/mol

---

C/C(=C(\O)[CH:2](O)[CH2:1]C)[NH:3]C → CC(/C(O)=[CH:2]/O)=[N:3]\C.C[CH3:1] (loss of ethane): broken C1–C2, N3–H4; formed C1–H4; activation energy 264 ± 3 kJ/mol